Calculated reactions (electronic energies, gas phase; closed-shell steps only)

C#[C:3][n:1]1ccc[cH:2]1 → C#[C:3][CH:2]1C=CC=[N:1]1 ([1,5] shift of a group): broken N1–C3; formed C2–C3; barrier 55.2 ± 0.5 kcal/mol

c1c[n:1](-[c:3]2ccco2)[cH:2]c1 → C1=C[CH:2]([c:3]2ccco2)[N:1]=C1 ([1,5] shift of a group): broken N1–C3; formed C2–C3; barrier 57.6 ± 0.7 kcal/mol

c1ccn(-[c:1]2[cH:2][cH:3]c[o:4]2)c1 → C([CH2:3][C:2]#[C:1]n1cccc1)=[O:4] (rearrangement): broken C1–O4, C2–H5; formed C3–H5; barrier 89.4 ± 0.7 kcal/mol

N#[C:3][n:1]1ccc[cH:2]1 → N#[C:3][CH:2]1C=CC=[N:1]1 ([1,5] shift of a group): broken N1–C3; formed C2–C3; barrier 51.9 ± 0.5 kcal/mol

c1c[n:1]([C:3]#[N:4])[cH:2]c1 → C1=C[CH:2]2[C:3](=[N:4]2)[N:1]=C1 (rearrangement): broken N1–C2; formed C2–C3, C2–N4; barrier 86.2 ± 0.6 kcal/mol

N#C[n:1]1c[cH:2]c[cH:3]1 → N#C/[N:1]=C/[CH:2]1C=[CH:3]1 ([1,3] shift of a group): broken N1–C3; formed C2–C3; barrier 94.9 ± 2.1 kcal/mol

N[CH2:3][n:1]1ccc[cH:2]1 → N[CH2:3][CH:2]1C=CC=[N:1]1 ([1,5] shift of a group): broken N1–C3; formed C2–C3; barrier 46.7 ± 0.5 kcal/mol

c1c[cH:2]c[n:1]1[CH2:3][NH2:4] → C1=C[CH2:2]C=[N:1]1.[CH2:3]=[NH:4] (fragmentation): broken N1–C3, N4–H5; formed C2–H5; barrier 56.1 ± 0.5 kcal/mol

c1cc[n:1]([CH2:2][NH2:3])c1 → [CH2:2]=[NH:3].c1cc[nH:1]c1 (fragmentation): broken N1–C2, N3–H4; formed N1–H4; barrier 65.3 ± 0.6 kcal/mol

c1c[n:1]([CH2:3][NH2:4])[cH:2]c1 → C1=C[CH2:2][N:1]=C1.[CH2:3]=[NH:4] (fragmentation): broken N1–C3, N4–H5; formed C2–H5; barrier 75.5 ± 0.5 kcal/mol

c1c[n:1]([CH2:3][OH:4])[cH:2]c1 → C1=C[CH2:2][N:1]=C1.[CH2:3]=[O:4] (loss of formaldehyde): broken N1–C3, O4–H5; formed C2–H5; barrier 54.5 ± 0.5 kcal/mol

O[CH2:3][n:1]1ccc[cH:2]1 → O[CH2:3][CH:2]1C=CC=[N:1]1 ([1,5] shift of a group): broken N1–C3; formed C2–C3; barrier 56.3 ± 0.5 kcal/mol

c1c[cH:2]c[n:1]1[CH2:3][OH:4] → C1=C[CH2:2]C=[N:1]1.[CH2:3]=[O:4] (loss of formaldehyde): broken N1–C3, O4–H5; formed C2–H5; barrier 60.4 ± 0.5 kcal/mol

c1cc[n:1]([CH2:2][OH:3])c1 → [CH2:2]=[O:3].c1cc[nH:1]c1 (loss of formaldehyde): broken N1–C2, O3–H4; formed N1–H4; barrier 62.3 ± 0.5 kcal/mol

c1cn([CH2:2][OH:3])[cH:1]c1 → C1=C[CH:1]([OH:3])[N+](=[CH2:2])[CH-]1 ([1,3] shift of a group): broken C2–O3; formed C1–O3; barrier 82.0 ± 0.5 kcal/mol

c1cc[cH:3]c(Cn2[cH:1]cc[cH:2]2)c1 → C1=C[CH2:2]N2Cc3cccc[c:3]3[CH:1]12 (rearrangement): broken C3–H4; formed C1–C3, C2–H4; barrier 69.5 ± 0.8 kcal/mol

c1ccc([CH2:2]n2ccc[cH:1]2)cc1 → C1=C[CH2:1][N+]([CH-:2]c2ccccc2)=C1 ([1,3] hydrogen shift): broken C2–H3; formed C1–H3; barrier 89.9 ± 0.8 kcal/mol

c1c[n:1](-[c:3]2ccncc2)[cH:2]c1 → C1=C[CH:2]([c:3]2ccncc2)[N:1]=C1 ([1,5] shift of a group): broken N1–C3; formed C2–C3; barrier 55.7 ± 0.8 kcal/mol

c1cc(-[n:1]2cc[cH:3][cH:2]2)ccn1 → C(/C=[N:1]/c1ccncc1)=[C:3]=[CH2:2] (rearrangement): broken N1–C2, C3–H4; formed C2–H4; barrier 108.8 ± 0.8 kcal/mol

c1ccn(-c2[cH:1]cnc[cH:2]2)c1 → C1=NC=[C:1]=C(n2cccc2)[CH2:2]1 (rearrangement): broken C1–H3; formed C2–H3; barrier 111.7 ± 0.8 kcal/mol

C[CH2:3][n:1]1ccc[cH:2]1 → C[CH2:3][CH:2]1C=CC=[N:1]1 ([1,5] shift of a group): broken N1–C3; formed C2–C3; barrier 60.0 ± 0.5 kcal/mol

CC[n:1]1ccc[cH:2]1 → CC[NH+:1]1C=CC=[C-:2]1 ([1,2] hydrogen shift): broken C2–H3; formed N1–H3; barrier 87.2 ± 0.5 kcal/mol

CC[n:1]1cc[cH:2][cH:3]1 → CC/[N:1]=C/C=[C:2]=[CH2:3] (rearrangement): broken N1–C3, C2–H4; formed C3–H4; barrier 110.0 ± 0.5 kcal/mol

OC[CH2:3][n:1]1ccc[cH:2]1 → OC[CH2:3][CH:2]1C=CC=[N:1]1 ([1,5] shift of a group): broken N1–C3; formed C2–C3; barrier 63.6 ± 0.6 kcal/mol

c1c[cH:2][cH:1]n1CC[OH:3] → C1=C[CH2:2][CH:1]2N1CC[O:3]2 (rearrangement): broken O3–H4; formed C1–O3, C2–H4; barrier 64.6 ± 0.6 kcal/mol

c1ccn([CH2:1][CH2:2][OH:3])c1 → [OH2:3].c1ccn([CH:1]=[CH2:2])c1 (loss of water): broken C1–H4, C2–O3; formed O3–H4; barrier 72.8 ± 0.6 kcal/mol

c1c[n:1]([CH2:3][CH2:4][OH:5])[cH:2]c1 → C1=C[CH2:2][N:1]=C1.[CH3:3][CH:4]=[O:5] (loss of acetaldehyde): broken N1–C3, C4–H6, O5–H7; formed C2–H7, C3–H6; barrier 89.7 ± 0.6 kcal/mol

c1ccn([CH2:1][CH2:2][OH:3])c1 → [CH2:2]=[O:3].c1ccn([CH3:1])c1 (loss of formaldehyde): broken C1–C2, O3–H4; formed C1–H4; barrier 97.0 ± 0.6 kcal/mol

O[CH2:3][CH2:2][n:1]1cccc1 → O[CH:3]=[CH2:2].c1cc[nH:1]c1 (fragmentation): broken N1–C2, C3–H4; formed N1–H4; barrier 97.2 ± 0.6 kcal/mol

F[CH2:3][n:1]1ccc[cH:2]1 → F[CH2:3][CH:2]1C=CC=[N:1]1 ([1,5] shift of a group): broken N1–C3; formed C2–C3; barrier 63.4 ± 0.5 kcal/mol

c1cn([CH2:2][F:3])[cH:1]c1 → C1=C[CH:1]([F:3])[N+](=[CH2:2])[CH-]1 ([1,3] shift of a group): broken C2–F3; formed C1–F3; barrier 71.9 ± 0.5 kcal/mol

F[CH2:2]n1ccc[cH:1]1 → F/[CH:2]=[N+]1/[CH-]C=C[CH2:1]1 ([1,3] hydrogen shift): broken C2–H3; formed C1–H3; barrier 101.5 ± 0.5 kcal/mol

FC[n:1]1cc[cH:2][cH:3]1 → FC/[N:1]=C/C=[C:2]=[CH2:3] (rearrangement): broken N1–C3, C2–H4; formed C3–H4; barrier 108.0 ± 0.5 kcal/mol

O[B:3](O)[n:1]1ccc[cH:2]1 → O[B:3](O)[CH:2]1C=CC=[N:1]1 ([1,5] shift of a group): broken N1–B3; formed C2–B3; barrier 43.5 ± 0.6 kcal/mol